Calculated reaction energies (gas phase, no zero-point energy; products apart; closed-shell steps only; ±0.7 kcal/mol)

Reactant: CCC/C(=C/N)C(N)COC
Product: CCC[C@H](C=N)[C@H](N)COC
Reaction energy: +4.4 kcal/mol

Reactant: C/C(=C/C=S)[C@H](C)[C@@H](N)O
Product: C/C(=C/C=S)C(C)C=O.N
Reaction energy: +11.4 kcal/mol

Reactant: C/C(=C/C=S)[C@H](C)[C@@H](N)O
Product: C/C(=C/C=S)C(C)C=N.O
Reaction energy: +12.6 kcal/mol